Easiest reactions found, calculated (gas phase, electronic energies; reactants and products apart; closed-shell steps only; from a machine-learned potential)

**C=CC1(C)NCN1C**
→ C=NCN/C(C)=C\C: barrier 167 ± 2 kJ/mol, reaction energy -54 ± 2 kJ/mol
→ C=CC(C)=N.C=NC: barrier 170 ± 9 kJ/mol, reaction energy +6 ± 2 kJ/mol
→ C=C/C(C)=N\C.C=N: barrier 225 ± 9 kJ/mol, reaction energy +23 ± 2 kJ/mol
→ C=C/C(C)=N/C.C=N: barrier 225 ± 9 kJ/mol, reaction energy +21 ± 2 kJ/mol

**C[N+]1=CC(N)C(C)(C)[CH-]1**
→ CN1C=C(N)C(C)(C)C1: barrier 124 ± 3 kJ/mol, reaction energy -131 ± 3 kJ/mol

**C#CC(C)NC.CN(C)C(S)S**
→ C=C(S[C@@H](S)N(C)C)[C@H](C)NC: barrier 242 ± 9 kJ/mol, reaction energy -155 ± 4 kJ/mol

**C=C(Cl)P(F)CF**
→ C=C(F)P(Cl)CF: barrier 249 ± 2 kJ/mol, reaction energy +33 ± 2 kJ/mol
→ C=C(Cl)CP(F)F: barrier 259 ± 2 kJ/mol, reaction energy -154 ± 2 kJ/mol
→ FCC/C(Cl)=P/F: barrier 269 ± 2 kJ/mol, reaction energy -14 ± 2 kJ/mol
→ C#CP(F)CF.Cl: barrier 283 ± 2 kJ/mol, reaction energy +124 ± 2 kJ/mol
→ C=C(Cl)/P=C/F.F: barrier 295 ± 2 kJ/mol, reaction energy +153 ± 2 kJ/mol
→ C=C(Cl)/P=C\F.F: barrier 299 ± 2 kJ/mol, reaction energy +166 ± 2 kJ/mol
→ FCC1(Cl)CP1F: barrier 314 ± 2 kJ/mol, reaction energy -10 ± 2 kJ/mol
→ F[C@@H]1C[C@H](Cl)P1F: barrier 316 ± 3 kJ/mol, reaction energy -20 ± 2 kJ/mol

**[BH3-][N+]#CC=N**
→ BN=C=CN: barrier 226 ± 2 kJ/mol, reaction energy -61 ± 2 kJ/mol

**C=C=C(CC)/C(Cl)=C(/C)OC**
→ C#CC(=C=C(C)OC)CC.Cl: barrier 267 ± 3 kJ/mol, reaction energy +109 ± 3 kJ/mol
→ C=C1/C(=C(\Cl)[C@@H](C)OC)[C@@H]1C: barrier 297 ± 9 kJ/mol, reaction energy +47 ± 3 kJ/mol

**CC1=NCOC1(C)S**
→ CC(=S)/C(C)=N\CO: barrier 154 ± 2 kJ/mol, reaction energy +72 ± 2 kJ/mol
→ Cc1ncoc1C.S: barrier 166 ± 2 kJ/mol, reaction energy +7 ± 2 kJ/mol
→ C=NC(C)(S)C(C)=O: barrier 174 ± 2 kJ/mol, reaction energy +42 ± 2 kJ/mol
→ C[C@@]12NCO[C@]1(C)S2: barrier 236 ± 2 kJ/mol, reaction energy +26 ± 2 kJ/mol
→ C=C(S)/C(C)=N\CO: barrier 297 ± 2 kJ/mol, reaction energy +86 ± 2 kJ/mol
→ C=C1NCOC1(C)S: barrier 326 ± 2 kJ/mol, reaction energy +48 ± 2 kJ/mol

**CC(C)C(N)N(N)C[SiH3]**
→ CC(C)C1N[SiH2]CN1N.[H][H]: barrier 208 ± 3 kJ/mol, reaction energy -7 ± 3 kJ/mol
→ CC(C)C(N)/N=C/[SiH3].N: barrier 254 ± 3 kJ/mol, reaction energy -48 ± 3 kJ/mol
→ CC(C)/C(N)=N\C[SiH3].N: barrier 340 ± 3 kJ/mol, reaction energy -92 ± 3 kJ/mol
→ CCC.N=CN(N)C[SiH3]: barrier 415 ± 3 kJ/mol, reaction energy +46 ± 3 kJ/mol

**CC(N)=C=C1CO1**
→ CC(=N)C#CCO: barrier 111 ± 2 kJ/mol, reaction energy -95 ± 2 kJ/mol
→ C=C(N)C#CCO: barrier 146 ± 2 kJ/mol, reaction energy -80 ± 2 kJ/mol
→ CC1(N)C#CCO1: barrier 183 ± 2 kJ/mol, reaction energy +143 ± 2 kJ/mol
→ CC#CC(=O)CN: barrier 208 ± 2 kJ/mol, reaction energy -133 ± 2 kJ/mol

**CC[C@@H](O)[C@](C)(OC)C(C)C**
→ CCC=O.COC(C)C(C)C: barrier 379 ± 2 kJ/mol, reaction energy +49 ± 2 kJ/mol
→ CC[C@H](C)[C@@](O)(OC)C(C)C: barrier 388 ± 2 kJ/mol, reaction energy -27 ± 2 kJ/mol

**C=NSCC=S.O=CN1CCC1**
→ S=CCSN1CCC/N=C/OC1: barrier 271 ± 4 kJ/mol, reaction energy -61 ± 4 kJ/mol

**O=C1C=CSP(CCl)O1**
→ O=C1C=CSCP(Cl)O1: barrier 168 ± 3 kJ/mol, reaction energy -28 ± 3 kJ/mol
→ O=C(CC=S)O/P=C/Cl: barrier 226 ± 3 kJ/mol, reaction energy +142 ± 3 kJ/mol
→ OC1=C=CSP(CCl)O1: barrier 292 ± 3 kJ/mol, reaction energy +198 ± 3 kJ/mol